Calculated start, saddle point and product (gas phase, electronic energies; machine-learned potential, ±0.6 kcal/mol)

COC(C)(Cl)NCN → CO/C(C)=N/C[NH3+].[Cl-] (loss of chloride)

Reactant (Å):
C -2.2 1.5 -0.6
O -1.4 0.9 0.4
C -0.4 0.1 -0.1
C -0.8 -0.9 -1.1
Cl 0.9 1.2 -1.1
N 0.2 -0.4 1.0
C 1.6 -1.0 0.9
N 2.6 -0.1 1.3
H -2.8 2.2 -0.0
H -2.9 0.8 -1.0
H -1.7 2.0 -1.4
H 0.0 -1.6 -1.4
H -1.2 -0.4 -2.0
H -1.6 -1.5 -0.6
H 0.2 0.3 1.8
H 1.7 -1.4 -0.1
H 1.6 -1.9 1.6
H 2.7 0.6 0.6
H 3.5 -0.6 1.5

Transition state (Å), 32.6 kcal/mol above it:
C -2.3 1.4 -0.4
O -1.5 0.7 0.6
C -0.7 -0.2 0.3
C -0.9 -1.0 -1.0
Cl 1.3 1.4 -1.4
N 0.3 -0.5 1.1
C 1.6 -1.1 0.7
N 2.3 0.1 1.1
H -2.8 2.1 0.1
H -3.0 0.7 -0.8
H -1.6 1.8 -1.1
H -0.2 -1.8 -1.1
H -0.8 -0.3 -1.9
H -1.9 -1.4 -1.0
H 1.1 0.4 1.6
H 1.7 -1.3 -0.3
H 1.8 -1.9 1.3
H 2.4 0.8 0.3
H 3.2 0.0 1.6

Product (Å), at 4.0 kcal/mol:
C -2.7 1.0 -0.3
O -1.8 0.5 0.7
C -0.7 -0.2 0.3
C -0.7 -0.7 -1.1
Cl 2.1 1.3 -1.6
N 0.1 -0.3 1.2
C 1.4 -1.0 0.9
N 2.4 0.1 1.0
H -3.4 1.6 0.3
H -3.3 0.2 -0.8
H -2.2 1.6 -1.0
H 0.1 -1.4 -1.3
H -0.5 0.2 -1.8
H -1.7 -1.1 -1.4
H 2.2 0.7 1.8
H 1.5 -1.4 -0.1
H 1.6 -1.7 1.7
H 2.3 0.7 0.0
H 3.3 -0.2 1.1

Bond lengths, start to saddle to product (Å; atoms in order): C3–Cl5 1.98, 3.02, 3.68; N6–H15 1.01, 1.31, 2.37; N8–H15 2.40, 1.32, 1.02